Computed reactions, easiest found (gas phase, electronic energies; relative to separate molecules; products apart, ions in contact; closed-shell steps only)

Reactant: C=N/C(=C/NC)C(Cl)CC
Product: C=NC(=C\CC)/C=[NH+]/C.[Cl-]
Barrier: 57 ± 3 kJ/mol
Reaction energy: 23 ± 3 kJ/mol

Reactant: C=N/C(=C/NC)C(Cl)CC
Product: CC[C@H](Cl)C1=NC[C@@H]1NC
Barrier: 135 ± 3 kJ/mol
Reaction energy: 22 ± 3 kJ/mol

Reactant: C=N/C(=C/NC)C(Cl)CC
Product: C/N=C1/[C@H](Cl)CC[C@@H]1NC
Barrier: 302 ± 9 kJ/mol
Reaction energy: -52 ± 3 kJ/mol

Reactant: CNCCN(C)S
Product: C=[N+]([S-])CCNC.[H][H]
Barrier: 214 ± 2 kJ/mol
Reaction energy: 133 ± 2 kJ/mol

Reactant: CNCCN(C)S
Product: C=NCCNC.S
Barrier: 267 ± 9 kJ/mol
Reaction energy: 21 ± 2 kJ/mol

Reactant: C[C@H]1[C@H]2CC(=O)CS[C@@H]1C2
Product: C=CSCC(=O)C/C=C\C
Barrier: 249 ± 9 kJ/mol
Reaction energy: 59 ± 3 kJ/mol

Reactant: C[C@H]1[C@H]2CC(=O)CS[C@@H]1C2
Product: C[C@H]1[C@H]2CC(O)=CS[C@@H]1C2
Barrier: 271 ± 3 kJ/mol
Reaction energy: 34 ± 3 kJ/mol

Reactant: C[C@H]1[C@H]2CC(=O)CS[C@@H]1C2
Product: C=C(O)CS[C@@H]1C=C[C@@H]1C
Barrier: 283 ± 3 kJ/mol
Reaction energy: 130 ± 3 kJ/mol

Reactant: C[C@H]1[C@H]2CC(=O)CS[C@@H]1C2
Product: C[C@H]1[C@H]2C=C(O)CS[C@@H]1C2
Barrier: 285 ± 3 kJ/mol
Reaction energy: 49 ± 3 kJ/mol

Reactant: C[C@H]1[C@H]2CC(=O)CS[C@@H]1C2
Product: CS[C@@H]1C[C@H](C=C=O)[C@@H]1C
Barrier: 386 ± 3 kJ/mol
Reaction energy: 86 ± 3 kJ/mol

Reactant: C/C=C(/C)C(=O)C(Br)=C=S
Product: C=C/C(C)=C(\O)C(Br)=C=S
Barrier: 156 ± 3 kJ/mol
Reaction energy: 43 ± 3 kJ/mol

Reactant: C/C=C(/C)C(=O)C(Br)=C=S
Product: CC(=C=O)C(C)SC#CBr
Barrier: 185 ± 3 kJ/mol
Reaction energy: 109 ± 3 kJ/mol

Reactant: CP1S[C@H](S)[C@]1(F)SC#N
Product: CP(S)C(F)(C=S)SC#N
Barrier: 180 ± 3 kJ/mol
Reaction energy: 31 ± 3 kJ/mol

Reactant: CP1S[C@H](S)[C@]1(F)SC#N
Product: CP(SC=S)C(F)SC#N
Barrier: 339 ± 3 kJ/mol
Reaction energy: 18 ± 3 kJ/mol

Reactant: C/C=C\O/C=C/CS
Product: C=CC=O.C=CCS
Barrier: 265 ± 9 kJ/mol
Reaction energy: 35 ± 2 kJ/mol

Reactant: CC1N=C1NC(=O)Br
Product: CC(C#N)OC(=N)Br
Barrier: 156 ± 3 kJ/mol
Reaction energy: -58 ± 2 kJ/mol

Reactant: CC1N=C1NC(=O)Br
Product: Br.CC1N=C1N=C=O
Barrier: 164 ± 2 kJ/mol
Reaction energy: 69 ± 3 kJ/mol

Reactant: CC1N=C1NC(=O)Br
Product: CC1N=C1/N=C(/O)Br
Barrier: 218 ± 2 kJ/mol
Reaction energy: 79 ± 2 kJ/mol

Reactant: CC1N=C1NC(=O)Br
Product: CCN=C=NC(=O)Br
Barrier: 300 ± 2 kJ/mol
Reaction energy: -61 ± 2 kJ/mol

Reactant: CC1N=C1NC(=O)Br
Product: CC1N/C1=N/C(=O)Br
Barrier: 301 ± 2 kJ/mol
Reaction energy: 30 ± 2 kJ/mol

Reactant: C/C=C(/N)N=O.Cl[C@H]1O[C@@H]1Cl
Product: CC[C@@](N)(N=O)[C@]1(Cl)O[C@@H]1Cl
Barrier: 185 ± 9 kJ/mol
Reaction energy: -69 ± 3 kJ/mol

Reactant: C/C=C(/N)N=O.Cl[C@H]1O[C@@H]1Cl
Product: C[C@H]([C@H](Cl)C=O)[C@](N)(Cl)N=O
Barrier: 206 ± 3 kJ/mol
Reaction energy: -155 ± 3 kJ/mol